Calculated reactions (gas phase, electronic energies; relative to separate molecules; closed-shell steps only; from a machine-learned potential)

Start: N=C(C#CN(N)C=O)OCS

| product | barrier (kJ/mol) | kind |
|---|---|---|
| C=S.N=C(O)C#CN(N)C=O | 209 ± 3 |  |
| N#CC#CN(N)C=O.OCS | 281 ± 3 |  |

* * *

Start: CC(O)(F)C(F)=C=CO

| product | barrier (kJ/mol) | kind |
|---|---|---|
| CC(=O)C(F)=C=CO.F | 181 ± 3 | loss of hydrogen fluoride |
| CC(=O)F.OCC#CF | 238 ± 3 |  |
| C=C(O)F.OCC#CF | 332 ± 3 |  |
| CC1(F)OC(CO)=C1F | 352 ± 3 |  |
| C.O=C(F)C(F)=C=CO | 377 ± 3 | loss of methane |

* * *

Start: CC1=NC[C@@H](C)[C@@H]1C(C)(C)O

| product | barrier (kJ/mol) | kind |
|---|---|---|
| C=C(C)O.CC1=CC(C)CN1 | 273 ± 3 |  |
| CC(C)=O.CC1=NCC(C)C1 | 359 ± 3 | loss of acetone |
| C.CC(=O)[C@@H]1C(C)=NC[C@H]1C | 370 ± 3 | loss of methane |
| C.CC1=NCC(C)/C1=C(\C)O | 452 ± 3 | loss of methane |
| CC/C=N\C(C)=C/C(C)(C)O | 501 ± 9 |  |
| COC(C)(C)[C@@H]1C=NC[C@H]1C | 537 ± 9 |  |

* * *

Start: N#C/N=C(\C#CCl)[C@@]12C[C@@H]1O2

| product | barrier (kJ/mol) | kind |
|---|---|---|
| C=C(C=O)/C(C#CCl)=N/C#N | 85 ± 3 |  |
| C=CC(=O)/C(C#CCl)=N/C#N | 96 ± 3 |  |

* * *

Start: CC(N)(N)S.COC(=O)Br

| product | barrier (kJ/mol) | kind |
|---|---|---|
| C[NH2+]C(C)(N)S.O=C=O.[Br-] | 126 ± 3 | loss of bromide |
| CC(N)(S)NC(=O)Br.CO | 182 ± 3 |  |

* * *

Start: CC(O)(Cl)CS

| product | barrier (kJ/mol) | kind |
|---|---|---|
| CC(=O)CS.Cl | 121 ± 2 | loss of hydrogen chloride |
| C=C(O)CS.Cl | 141 ± 2 | loss of hydrogen chloride |
| C/C(O)=C\S.Cl | 180 ± 2 | loss of hydrogen chloride |
| OC(CS)CCl | 282 ± 2 |  |
| C/C(Cl)=C/S.O | 328 ± 2 | loss of water |
| C=C(Cl)CS.O | 332 ± 2 | loss of water |
| CC(S)(Cl)CO | 355 ± 2 |  |
| CC(=O)Cl.CS | 379 ± 2 | loss of methanethiol |
| C.O=C(Cl)CS | 384 ± 2 | loss of methane |

* * *

Start: CN(C)/N=C/O/C(F)=C/S

| product | barrier (kJ/mol) | kind |
|---|---|---|
| C[NH+](C)/N=[C-]/O/C(F)=C/S | 197 ± 3 | [1,3] hydrogen shift |
| CN(C)NC=O.FC#CS | 228 ± 3 |  |
| CN(C)/N=C/C(S)C(=O)F | 269 ± 3 | [1,3] shift of a group |
| C=NC.N=CO/C(F)=C/S | 285 ± 9 |  |

* * *

Start: COC(C)(C(C)C)N(C)C=O

| product | barrier (kJ/mol) | kind |
|---|---|---|
| C/N=C/O.COC(C)=C(C)C | 227 ± 3 |  |
| C/N=C\O.C=C(OC)C(C)C | 256 ± 3 |  |
| CC(C)=C(C)N(C)C=O.CO | 293 ± 3 | loss of methanol |
| CNC(C)(OC)C(C)C.[C-]#[O+] | 358 ± 3 | loss of carbon monoxide |
| C=NC(C)(OC)C(C)C.[C-]#[O+].[H][H] | 364 ± 3 |  |
| C.COC(C)(N=C=O)C(C)C | 396 ± 3 | loss of methane |

* * *

Start: CN(N)C[C@@]1(O)C[C@H](P)O1

| product | barrier (kJ/mol) | kind |
|---|---|---|
| CN(N)CC(=O)CC(O)P | 179 ± 3 |  |
| CN(N)CC(O)(O)CC=P | 194 ± 3 |  |
| C=C(O)CN(C)N.O=CP | 204 ± 3 | retro-[2+2] cycloaddition |
| C=CP.CN(N)CC(=O)O | 235 ± 3 | retro-[2+2] cycloaddition |

* * *

Start: C=C(C)C#CC(C)=N

| product | barrier (kJ/mol) | kind |
|---|---|---|
| C#CC(=C)C.CC#N | 382 ± 2 |  |
| CC1=C=C=C(C)NC1 | 415 ± 9 | ring closure (ring of 6) |
| CC1=C=C2CC2(C)N1 | 444 ± 2 |  |

* * *

Start: C=CC(=O)CC(=C)CO

| product | barrier (kJ/mol) | kind |
|---|---|---|
| C=CC1(O)CC(=C)CO1 | 166 ± 2 |  |
| C=C(CO)CCC=C=O | 205 ± 9 | [3,3] sigmatropic shift |
| CC1C/C(=C\O)CC1=O | 209 ± 2 |  |
| CC1C/C(=C/O)CC1=O | 215 ± 2 |  |
| C=C1COCCC(=O)C1 | 233 ± 2 |  |
| C=CC1C/C(=C\O)CO1 | 329 ± 2 |  |

* * *

Start: F[C@@]12NC=C[Si@@H]1OCS2

| product | barrier (kJ/mol) | kind |
|---|---|---|
| C1=C[SiH]2OCSC2=N1.F | 224 ± 3 | loss of hydrogen fluoride |
| FC1=NC=C[SiH]1OCS | 249 ± 3 |  |
| [NH-]/C=C\[SiH]1OC[S+]=C1F | 276 ± 9 | ring opening |
| C=CNC1(F)[Si-]=[O+]CS1 | 295 ± 3 |  |
| F[C@@]12[N-]C=C[Si@@H]1[OH+]CS2 | 308 ± 3 | [1,4] hydrogen shift |
| FC12[NH2+]C=C[Si-]1OCS2 | 337 ± 3 | hydrogen shift |
| F[C@@]12N=CC[Si@@H]1OCS2 | 432 ± 3 | [1,3] hydrogen shift |